Calculated reactions (electronic energies, gas phase; relative to separate molecules)

# F[C@@](Cl)(Br)[C@H]1C=NC1

| product | barrier (kcal/mol) |
|---|---|
| C=N/C=C/C(F)(Cl)Br | 35.4 ± 0.6 |
| Br.F/C(Cl)=C1\C=NC1 | 55.6 ± 0.6 |
| F[C@]1(Cl)CN=C[C@@H]1Br | 60.2 ± 0.6 |
| Cl.F/C(Br)=C1/C=NC1 | 61.1 ± 0.6 |
| F/C(Cl)=C\C/N=C\Br | 64.4 ± 0.6 |
| F[C@@]1(Br)C=NC[C@H]1Cl | 68.4 ± 0.6 |
| Cl/C(Br)=C1\C=NC1.F | 68.8 ± 0.6 |

# C=C(O)N1CO1.Cn1cccc1O

| product | barrier (kcal/mol) |
|---|---|
| CN1C=CC(C/C(O)=N/CO)C1=O | 4.2 ± 2.2 |

# NC(=S)C(=O)S

| product | barrier (kcal/mol) |
|---|---|
| [NH2+]=C(S)C(=O)[S-] | 34.8 ± 0.4 |
| NC(=S)C(O)=S | 35.8 ± 0.4 |
| N=C1SC1(O)S | 43.0 ± 0.4 |
| N=C(S)C(=O)S | 44.7 ± 0.4 |

# C=C[C@@]1(C)CNC[C@H]1CN

| product | barrier (kcal/mol) |
|---|---|
| C[C@H]1NC[C@@H]2CNC[C@@]21C | 54.7 ± 0.7 |
| C=C[C@H](C)[C@H](CN)CN=C | 102.5 ± 0.7 |